Isomers, calculated energies in kJ/mol (gas phase, no zero-point energy; best shapes found; machine-learned potential)

isomer,energy
F[C@H]1CCNC[C@@H]1S,0
C[C@H]1NC[C@H](S)[C@H]1F,17 ± 2
CN[C@H](C)[C@H](F)C=S,97 ± 2

---

isomer,energy
CCCC(=O)C(N)=S,0
CCCC(=O)C(=N)S,47 ± 2
CC/C=C(/O)C(=N)S,110 ± 2
CCCC1(O)SC1=N,119 ± 2

---

isomer,energy
CC/C([SiH2]O)=C(\CN)C(N)=O,0
CC[C@H]([SiH2]O)[C@]1(C(N)=O)CN1,53 ± 3
CC/C([SiH2]O)=C1\CNC1(N)O,122 ± 3
CC[C@H]([SiH2]O)[C@@]12CN[C@]1(O)N2,223 ± 3

---

isomer,energy
CCC([SiH2]N)C(=O)C=N,0
CCC1[SiH2]NNCC1=O,81 ± 3
CCC(=C=O)[SiH2]NNC,143 ± 3
CC[C@H]1[SiH2]NN2C[C@@]12O,183 ± 3
C=C(O)C(CC)[SiH2]N=N,202 ± 3
CCC1[SiH2]N[NH2+]C=C1[O-],260 ± 3
C=C([O-])C(CC)[SiH2][NH+]=N,320 ± 9